Easiest reactions found, calculated (gas phase, no zero-point energy; relative to separate molecules; products apart, ions in contact; ±0.5 kcal/mol)

Reactions of C[BH2-]/[O+]=C(C)\C=C\O
→ CBO/C(C)=C\CO: barrier 10.3 kcal/mol; ΔE = -30.2 kcal/mol
Reactions of CC(=O)N[SiH2]Cl.S
→ CC(=O)N[SiH](S)Cl.[H][H]: barrier 38.2 kcal/mol; ΔE = -10.9 kcal/mol
→ CC(=O)N[SiH2]S.Cl: barrier 40.1 kcal/mol; ΔE = +10.0 kcal/mol
→ CC(N)(S)O[SiH2]Cl: barrier 41.0 kcal/mol; ΔE = -3.1 kcal/mol
Reactions of CC(Cl)[OH+]C(C)(C)C
→ C/C=[O+]/C(C)(C)C.Cl: barrier 32.9 kcal/mol; ΔE = -4.3 kcal/mol
Reactions of Br.OB(O)[SiH2]Cl
→ O[B-]([OH2+])(Br)[SiH2]Cl: barrier 20.4 kcal/mol; ΔE = +4.3 kcal/mol
→ O.OB(Br)[SiH2]Cl: barrier 21.1 kcal/mol; ΔE = +9.1 kcal/mol
→ OB(O)[SiH](Cl)Br.[H][H]: barrier 27.7 kcal/mol; ΔE = -17.4 kcal/mol
→ Cl.OB(O)[SiH2]Br: barrier 35.6 kcal/mol; ΔE = +2.1 kcal/mol